Calculated relative energies of isomers, kcal/mol (gas phase, no zero-point energy; best shapes found; machine-learned potential, ±0.6 kcal/mol)

isomer,energy
O[C@@H]1OC=C(Br)C[C@@H]1F,0.0
F[C@H]1C[C@]2(Br)CO[C@H]1O2,0.9
OCC1(Br)CC(F)=CO1,12.0

isomer,energy
CC(Cl)(COCN)/C(N)=N/[SiH3],0.0
CN([SiH3])C(=N)C(Cl)COCN,12.4
CN([SiH3])/C(N)=C(/Cl)COCN,18.1
CN([SiH2-])C(=[NH2+])C(Cl)COCN,37.5

isomer,energy
CCC[Si]1(F)CCC(C)=C1O,0.0
CCC[Si@]1(F)CC[C@@H](C)C1=O,0.8
C/C=C/C[Si](F)(C=O)CCC,20.5
CC/C=[Si](\F)C(=O)C(C)CC,47.8

isomer,energy
C/C(C#N)=C/CNC=O,0.0
C/C(C#N)=C\CNC=O,1.6
C=CC1(C)OC=NC1=N,11.5
C=CC(C)(C#N)OC=N,24.4
C=CC(C)=C=NNC=O,49.5

isomer,energy
CC(=O)C(N)CBr,0.0
C/C(O)=C(\N)CBr,9.3
C=C(O)C(N)CBr,10.7
CC(=O)C([NH3+])[CH-]Br,56.4

isomer,energy
C/C=C\C(N)=S,0.0
C/C=C/C(=N)S,7.9
CC=C=C(N)S,29.5
CC=C=C([NH3+])[S-],50.6

isomer,energy
O=NCC(F)=C=C1C=NC=N1,0.0
[C-]#[N+]C(=C=C(F)CN=O)C=N,24.9
[C-]#[N+]C1=CN/C1=C(\F)CN=O,26.3

isomer,energy
NC1(O)CSCN1S,0.0
NC(=S)CSCNO,24.9
NC1(S)CSCN1O,27.6
[NH3+]C1([S-])CSCN1O,44.3
[CH2-][S+]1CC(N)(S)NO1,70.8

isomer,energy
C=N[C@H](O)C[C@](N)(O)CCl,0.0
CN1O[C@](N)(CCl)C[C@H]1O,23.6
CN(O)C(O)CC(=N)CCl,34.1
CN(O)C(O)C/C(N)=C\Cl,37.3

isomer,energy
C=C1NC[C@]12C[C@H]2N,0.0
C#C[C@]1(CN)C[C@H]1N,7.0
N[C@@H]1C[C@]12CN1C[C@@H]12,16.7
CC1=C(C[C]N)CN1,23.8